Calculated reaction path (gas phase, no zero-point energy; from a machine-learned potential, ±0.7 kcal/mol)

C=CCOC(=C)C=C → C=CCCC(=O)C=C ([3,3] sigmatropic shift)

18
reactant, positions in Å
C -1.353 -1.608 -1.623
C -0.048 -1.416 -1.439
C 0.574 -1.259 -0.090
O 1.308 -0.033 0.020
C 0.511 1.083 0.138
C 0.336 1.897 -0.908
C -0.052 1.353 1.460
C 0.256 0.661 2.562
H -1.774 -1.735 -2.609
H -2.032 -1.644 -0.782
H 0.625 -1.367 -2.287
H 1.313 -2.039 0.087
H -0.191 -1.316 0.687
H 0.784 1.669 -1.863
H -0.242 2.802 -0.802
H -0.744 2.184 1.515
H 0.961 -0.157 2.523
H -0.179 0.913 3.516

18
transition state, 24.9 kcal/mol above the reactant
C -0.992 -0.609 -1.428
C 0.124 -1.423 -1.377
C 0.757 -1.611 -0.146
O 1.468 0.071 0.174
C 0.483 0.908 0.155
C -0.040 1.332 -1.059
C -0.269 1.156 1.395
C 0.066 0.600 2.563
H -1.448 -0.355 -2.377
H -1.639 -0.539 -0.566
H 0.688 -1.603 -2.284
H 1.680 -2.170 -0.095
H 0.152 -1.639 0.751
H 0.572 1.263 -1.944
H -0.856 2.044 -1.072
H -1.126 1.816 1.327
H 0.938 -0.037 2.630
H -0.506 0.785 3.460

18
product, -21.0 kcal/mol relative to the reactant
C -0.855 -0.229 -1.266
C -0.004 -1.461 -1.299
C -0.079 -2.445 -0.406
O 1.956 0.976 0.221
C 0.746 1.060 0.186
C -0.019 1.050 -1.115
C -0.068 1.162 1.432
C 0.502 1.092 2.635
H -1.429 -0.150 -2.192
H -1.576 -0.308 -0.450
H 0.726 -1.522 -2.099
H 0.564 -3.310 -0.466
H -0.787 -2.405 0.412
H 0.700 1.135 -1.929
H -0.683 1.918 -1.142
H -1.137 1.298 1.328
H 1.572 0.954 2.715
H -0.078 1.173 3.542

Changing bonds at start, saddle and product (Å; atoms numbered as listed): C3–O4 1.43, 1.85, 4.03; C1–C6 3.95, 2.19, 1.54


C=C1CN=C(C#CO)CN1 → C=C1CNC(=C=C=O)CN1 ([1,5] hydrogen shift)

18
reactant, positions in Å
C 0.502 0.273 -3.009
C 0.512 -0.117 -1.731
C 1.532 0.369 -0.745
N 1.071 0.544 0.625
C -0.044 0.022 0.957
C -0.528 0.188 2.298
C -0.989 0.295 3.406
O -1.516 0.387 4.601
C -0.965 -0.770 0.063
N -0.334 -1.097 -1.205
H 1.245 0.967 -3.373
H -0.214 -0.120 -3.717
H 1.945 1.319 -1.078
H 2.361 -0.343 -0.706
H -0.950 0.933 5.156
H -1.239 -1.686 0.586
H -1.881 -0.180 -0.062
H -1.004 -1.425 -1.884

18
transition state, 31.6 kcal/mol above the reactant
C 0.478 -1.114 -2.469
C 0.585 -0.556 -1.258
C 0.211 -1.284 -0.002
N -0.397 -0.433 1.011
C -0.309 0.848 0.937
C -0.980 1.593 2.007
C -1.502 0.815 2.818
O -1.758 -0.377 3.181
C 0.397 1.586 -0.154
N 1.159 0.695 -1.016
H 0.112 -2.123 -2.575
H 0.790 -0.589 -3.361
H -0.482 -2.091 -0.231
H 1.107 -1.731 0.438
H -1.226 -0.792 2.317
H -0.374 2.148 -0.696
H 1.057 2.315 0.314
H 1.446 1.152 -1.868

18
product, -23.1 kcal/mol relative to the reactant
C 0.615 -0.848 -2.641
C 0.661 -0.479 -1.357
C 0.355 -1.424 -0.237
N -0.368 -0.757 0.835
C -0.390 0.569 1.065
C -0.954 1.140 2.158
C -1.616 0.834 3.217
O -2.228 0.725 4.214
C 0.180 1.454 -0.010
N 1.112 0.762 -0.897
H 0.339 -1.855 -2.914
H 0.887 -0.162 -3.432
H -0.244 -2.254 -0.604
H 1.297 -1.818 0.153
H -0.728 -1.331 1.580
H -0.680 1.862 -0.557
H 0.686 2.282 0.478
H 1.392 1.361 -1.660

Changing bonds at start, saddle and product (Å; atoms numbered as listed): O8–H15 0.96, 1.09, 3.66; N4–H15 4.98, 1.59, 1.01


CC(=O)[SH+]Cc1cccs1 → CC(=O)SCC1C=CC=[S+]1 ([1,3] hydrogen shift)

19
reactant, positions in Å
C -1.632 -0.063 -0.552
S -0.717 1.300 -1.415
C -0.724 -1.065 0.041
C -0.387 -2.279 -0.500
C 0.543 -2.991 0.300
C 0.900 -2.300 1.422
S 0.099 -0.792 1.531
H -2.274 -0.490 -1.318
H -2.239 0.485 0.169
H 0.453 0.662 -1.589
H -0.801 -2.651 -1.426
H 0.922 -3.972 0.061
H 1.571 -2.604 2.207
C 1.114 3.004 0.033
C -0.201 2.339 0.201
O -0.996 2.329 1.058
H 1.287 3.656 0.884
H 1.888 2.237 -0.017
H 1.122 3.571 -0.896

19
transition state, 22.3 kcal/mol above the reactant
C -1.627 -0.002 -0.363
S -0.527 1.084 -1.352
C -0.623 -1.015 0.139
C -0.256 -2.216 -0.493
C 0.570 -3.016 0.301
C 0.775 -2.465 1.549
S -0.017 -0.985 1.768
H -2.382 -0.425 -1.019
H -2.087 0.588 0.427
H 0.285 -0.188 -0.661
H -0.563 -2.459 -1.501
H 1.004 -3.949 -0.017
H 1.397 -2.858 2.339
C 0.952 3.290 -0.427
C -0.045 2.282 0.031
O -0.531 2.135 1.101
H 1.091 4.032 0.352
H 1.896 2.784 -0.632
H 0.613 3.758 -1.350

19
product, -6.5 kcal/mol relative to the reactant
C -1.139 -0.072 -0.620
S -0.710 1.453 -1.475
C 0.071 -0.920 -0.147
C -0.015 -2.360 -0.482
C 0.152 -3.208 0.560
C 0.366 -2.495 1.773
S 0.351 -0.850 1.645
H -1.712 -0.646 -1.347
H -1.796 0.160 0.215
H 0.994 -0.511 -0.579
H -0.188 -2.670 -1.505
H 0.136 -4.285 0.508
H 0.536 -2.957 2.737
C 0.550 3.674 -0.433
C 0.067 2.292 -0.120
O 0.205 1.744 0.953
H 0.373 4.309 0.432
H 1.624 3.628 -0.611
H 0.063 4.085 -1.313

Bond lengths, start to saddle to product (Å; atoms in order): S2–H10 1.34, 1.66, 2.75; C3–H10 2.65, 1.47, 1.10